Loss of ethanol: 7 computed examples (gas phase, electronic energies; products apart; closed-shell steps only; from a machine-learned potential)

reaction energy in kcal/mol
CCOC(P)(CO)C(C)=N | CC(=N)C(=P)CO.CCO | 12.2 ± 0.7
CCOC(C)N/C(N)=N/CCl | C/C=N/C(N)=N/CCl.CCO | 18.8 ± 0.8
CCOC(P)(CO)C(C)=N | CC(=N)/C(P)=C/O.CCO | 9.7 ± 0.7
CCC#CC(=O)OCC | CC=C=C=C=O.CCO | 42.8 ± 0.4
CCOC(C)(Cl)CCO | C=C(Cl)CCO.CCO | 22.2 ± 0.6
CCOC(C)(C)F | C=C(C)F.CCO | 26.6 ± 0.5
CCOC(C)(Cl)CCO | C=C(Cl)OCC.CCO | 28.2 ± 0.6